Isomers, calculated energies in kcal/mol (electronic energies, gas phase; best shapes found)

isomer,energy
CNC1(S)SNSCC1=O,0.0
C=C(O)C1(NC)SNSS1,9.2 ± 2.1
CNC1(S)SN(S)CC1=O,9.6 ± 0.7
CN[C@@]1(SN=S)S[C@]1(C)O,22.4 ± 2.1
CN/C(S)=C(\O)C[N+](=S)[S-],25.0 ± 0.7
C=C(O)C(S)(NC)SN=S,28.3 ± 0.7